Calculated relative energies of isomers, kJ/mol (gas phase, no zero-point energy; best shapes found; from a machine-learned potential)

CSC1CC=C(CCl)OC1  0
CSC(C=O)C/C=C/CCl  28 ± 3
C=CC(CCl)O/C=C/SC  102 ± 3
C=C[C-](CCl)/[O+]=C\CSC  262 ± 3

---

C=CC1=C(C)COC=N1  0
C=CC1=NCOC=C1C  20 ± 3
C=CC1=N[C@H]2O[C@H]2[C@@H]1C  53 ± 3
C=C[C@]12N[C@H]1OC=C2C  90 ± 3
C[C@]12CO[C@@H]3CC=C1N32  177 ± 3

---

O=C1[C@@H](BF)C=C[C@H]1BO  0
BC1C=CB(O)C(F)=C1O  179 ± 3
BC1=C(O)C(F)B(O)C=C1  188 ± 3
B[C@H]1C=CB(O)[C@@H](F)C1=O  203 ± 3

---

O=CC/C=C(\O)CO  0
O=C(CO)[C@@H]1C[C@@H]1O  14 ± 1
OC[C@]1(O)O[C@H]2C[C@H]21  105 ± 1

---

[O-]c1no[s+]c1O  0
O=[N+]1SC([O-])=C1O  8 ± 2
O=NC(=O)C(=O)S  8 ± 9
O=NC(=O)C(O)=S  15 ± 2
O=C=C(O)SN=O  62 ± 2
O=C1N2OC1(O)S2  147 ± 2

---

CC/C=C/CC(C=O)S(C)=O  0
C=CC(CC)O/C=C/S(C)=O  62 ± 3
CC[C@H]1O[C@@H](/C=[S+]/C)C[C@@H]1[O-]  196 ± 9

---

C=C1OC/C(=C\C)C1C  0
C=C1C(C)=C(CO)C1C  66 ± 2
C=C=C(C)/C(=C/C)CO  95 ± 2

---

CC[C@]1(N)C[C@@H]2CN[C@H]1C2  0
CC[C@]1(N)C=CC[C@@H]1NC  49 ± 3
CC/C(N)=C/CC/C=N/C  70 ± 3
CC[C@]12N[C@H]1CC[C@@H]2NC  84 ± 3
CC/C(N)=C/[C@H]1C[C@@H]1NC  123 ± 3

---

NC[C@H](CF)N[C@H](N)S  0
NC[C@H](CF)[NH2+][C@H](N)[S-]  57 ± 3
NC[C@H](CF)N[C@H]([NH3+])[S-]  60 ± 3

---

CN(S)[Si]1(C)CCCP1  0
C[C@H]1C[Si@@](C)(P)N(C)S1  7 ± 3
C=CC[Si](C)(P)N(C)S  76 ± 3